Computed reactions, easiest found (gas phase, electronic energies; products apart; machine-learned potential, ±0.8 kcal/mol)

Reactions of O=Cc1ccc(OS(=O)(=O)O)o1
1. O=CC1=CCC(=O)O1.O=S(=O)=O; barrier 24.5 kcal/mol, ΔE 12.2 kcal/mol
2. O=Cc1ccc(O)o1.O=S(=O)=O; barrier 37.5 kcal/mol, ΔE 18.0 kcal/mol
3. O=CC1C=CC(=O)O1.O=S(=O)=O; barrier 43.4 kcal/mol, ΔE 11.8 kcal/mol
4. O=CC=C=CC(=O)OS(=O)(=O)O; barrier 78.0 kcal/mol, ΔE 10.9 kcal/mol
5. O=CC(=O)C=C=COS(=O)(=O)O; barrier 100.5 kcal/mol, ΔE 33.9 kcal/mol